Calculated barriers (gas phase, electronic energies; relative to separate molecules; ±0.8 kcal/mol)

From C=C([SiH3])C=S.Oc1ccno1

| product | barrier (kcal/mol) | kind |
|---|---|---|
| O=C1ON=CC1C/C([SiH3])=C\S | 16.1 | addition |
| O[C@]12ON=C[C@H]1CC([SiH3])=CS2 | 23.9 | [4+2] cycloaddition |
| C[C@]([SiH3])(C=S)[C@@H]1C=NOC1=O | 27.6 | addition |
| C=C([SiH3])C(S)Oc1ccno1 | 35.7 | addition |